Calculated reactions (gas phase, no zero-point energy; relative to separate molecules; products apart, ions in contact)

reactant: F/C=C/S[CH:2]=[CH2:1].SC[CH:4](S)C=[CH2:3]
product: F/C=C/S[CH2:2][CH2:1][CH2:3]/C=[C:4](/S)CS
bonds: broken C4–H5; formed C1–C3, C2–H5
reaction energy: -1.13 ± 0.04 eV
barrier: 1.58 ± 0.04 eV

reactant: C=CS/[CH:1]=[CH:2]/F.SC[CH:4](S)C=[CH2:3]
product: C=CS[CH:1]([CH2:2]F)[CH2:3]/C=[C:4](/S)CS
bonds: broken C4–H5; formed C1–C3, C2–H5
reaction energy: -1.12 ± 0.04 eV
barrier: 1.90 ± 0.04 eV

reactant: C=CC(CS)[SH:3].C=CS/[CH:1]=[CH:2]/F
product: C=CS[CH2:1][C@@H:2](F)[S:3][C@H](C=C)CS
bonds: broken S3–H4; formed C1–H4, C2–S3
reaction energy: -1.04 ± 0.04 eV
barrier: 2.19 ± 0.04 eV

reactant: F/C=C/SC=[CH2:1].SCC(S)[CH:3]=[CH2:2]
product: F/C=C/S/C=[CH:1]\[CH2:2][CH2:3]C(S)CS
bonds: broken C1–H4; formed C1–C2, H4–C3
reaction energy: -1.04 ± 0.04 eV
barrier: 2.28 ± 0.09 eV

reactant: C=C([OH:3])[CH2:4]N=O.CN(C)[CH:1](C)[Br:2]
product: C=C([OH:3])/[CH:4]=N/[O-].C[N+](C)=[CH:1]C.[BrH:2]
bonds: broken C1–Br2, O3–H5, C4–H6; formed Br2–H5, O3–H6
reaction energy: 0.42 ± 0.04 eV
barrier: 2.06 ± 0.04 eV

reactant: C[C@@H]1O[C@@]1(F)[SH:3].S=CCS[C:2]#[N:1]
product: C[C@@H]1O[C@@]1(F)[S:3][C:2](SCC=S)=[NH:1]
bonds: broken S3–H4; formed N1–H4, C2–S3
reaction energy: -0.61 ± 0.04 eV
barrier: 1.97 ± 0.04 eV

reactant: C[C@@H]1O[C@@:1]1([F:2])[SH:3].N#CSCC=S
product: CC1O[C:1]1=[S:3].N#CSCC=S.[FH:2]
bonds: broken C1–F2, S3–H4; formed F2–H4
reaction energy: 0.38 ± 0.04 eV
barrier: 1.99 ± 0.04 eV